Computed reactions, easiest found (gas phase, no zero-point energy; reactants and products apart; closed-shell steps only; machine-learned potential, ±0.03 eV)

Start: C[C@@H]1OCNN(C)[C@H]1C

| product | barrier (eV) | reaction energy (eV) | kind |
|---|---|---|---|
| C=NN(C)[C@@H](C)[C@H](C)O | 2.79 | 0.26 |  |
| C=N[C@@H](C)[C@H](C)OCN | 3.25 | -0.22 |  |

Start: N=C=C1CCOC=C1N

| product | barrier (eV) | reaction energy (eV) | kind |
|---|---|---|---|
| NC1=COCCC12C=N2 | 2.64 | 0.71 |  |
| N=C1[C@H]2CCO[C@@H]1C2=N | 3.67 | 0.48 |  |
| N=C1NC2=COCCC12 | 3.67 | 0.15 |  |

Start: C[C@@H](O)N(C)C1=NCN[C@@H]1N

| product | barrier (eV) | reaction energy (eV) | kind |
|---|---|---|---|
| CC(O)N(C)C1=NCN=C1.N | 2.62 | 0.43 | loss of ammonia |
| CC(O)N(C)c1c[nH]cn1.N | 2.80 | 0.05 | loss of ammonia |
| C=N[C@H](N)C(=N)N(C)[C@@H](C)O | 3.41 | 0.69 |  |
| CC(O)N(C)/C(C=N)=N/CN | 3.45 | 0.98 |  |
| CC(O)[NH+](C)C1=C(N)NC[N-]1 | 3.84 | 2.33 | [1,3] hydrogen shift |

Start: C#CP.C1=NCPC1

| product | barrier (eV) | reaction energy (eV) | kind |
|---|---|---|---|
| P=C=CC1CPCN1 | 0.85 | -0.84 | addition |
| P/C=C/C1CPC=N1 | 1.40 | -1.43 | addition |
| C=C(P)C1CPC=N1 | 1.41 | -1.46 | addition |
| C=C(P)N1C=CPC1 | 1.68 | -1.32 | addition |
| P/C=C/N1C=CPC1 | 1.77 | -1.38 | addition |